Calculated reaction energies (gas phase, no zero-point energy; reactants and products apart; closed-shell steps only; from a machine-learned potential, ±0.8 kcal/mol)

CC(=O)C1CC[CH:1]=[CH:2]1.CN[CH3:3]>>CN[CH2:3][C@@H:1]1CC[C@H](C(C)=O)[CH2:2]1
broken C3–H4; formed C1–C3, C2–H4
ΔE -23.8 kcal/mol

C1C[CH:1]=[CH:2][C@@H]1[C@@H]1CO1.C[NH:3]C>>C[N:3](C)[C@H:2]1[C@H]([C@@H]2CO2)CC[CH2:1]1
broken N3–H4; formed C1–H4, C2–N3
ΔE -19.1 kcal/mol

C[BH:3]C.FC(F)(F)C1CC[CH:1]=[CH:2]1>>C[B:3](C)[C@@H:1]1CC[C@@H](C(F)(F)F)[CH2:2]1
broken B3–H4; formed C1–B3, C2–H4
ΔE -30.9 kcal/mol

C[BH:3][CH3:2].FC(F)(F)C1C=[CH:1]CC1>>C[BH:3][C:1]1=CC(C(F)(F)F)CC1.[CH4:2]
broken C1–H4, C2–B3; formed C1–B3, H4–C2
ΔE -6.4 kcal/mol

FC(F)(F)C1C[CH2:3][CH:1]=[CH:2]1.[CH3:4][BH:5][CH3:6]>>FC(F)(F)[C@@H]1C[CH2:3][CH2:1][C@@H:2]1[BH:5][CH2:4][CH3:6]
broken C3–H7, C4–H8, B5–C6; formed C1–H7, C2–B5, C3–H8, C4–C6
ΔE -15.8 kcal/mol

C[BH:3]C.OCCC1CC[CH:1]=[CH:2]1>>C[B:3](C)[C@H:1]1CC[C@@H](CCO)[CH2:2]1
broken B3–H4; formed C1–B3, C2–H4
ΔE -30.0 kcal/mol

C[BH:3]C.OCCC1CC[CH:1]=[CH:2]1>>C[B:3](C)[C@H:2]1[C@H](CCO)CC[CH2:1]1
broken B3–H4; formed C1–H4, C2–B3
ΔE -31.0 kcal/mol

C[BH:3]C.OCCC1CC[CH:1]=[CH:2]1>>C[B:3](C)[C@@H:1]1CC[C@@H](CCO)[CH2:2]1
broken B3–H4; formed C1–B3, C2–H4
ΔE -29.7 kcal/mol

COC1CC[CH:1]=[CH:2]1.C[BH:3]C>>CO[C@H]1CC[C@@H:1]([B:3](C)C)[CH2:2]1
broken B3–H4; formed C1–B3, C2–H4
ΔE -30.8 kcal/mol

C[BH:3]C.OCC1CC[CH:1]=[CH:2]1>>C[B:3](C)[C@H:1]1CC[C@H](CO)[CH2:2]1
broken B3–H4; formed C1–B3, C2–H4
ΔE -28.8 kcal/mol